Ring opening: 6 computed examples (gas phase, no zero-point energy)

(barrier, reaction energy; kJ/mol)
CNC1(N)SCC1=C=S>>C/[NH+]=C(/N)SCC#C[S-]  52 ± 3  28 ± 3
CNC1(N)SCC1=C=S>>C/[NH+]=C(\N)SCC#C[S-]  60 ± 3  29 ± 3
S=C1C=NC2=CC2=N1>>[S-]C1=C[N+]#CC=C=N1  65 ± 2  29 ± 2
C=C(C)C1(F)C=C(F)O1>>C=C(C)/C(F)=C/C(=O)F  70 ± 3  -162 ± 3
OC1=C2C=CC2C1>>C=C(O)C1=CC=C1  119 ± 2  -27 ± 1
CSCC1C=CS1>>CSC/C=C\C=S  143 ± 2  -22 ± 2